Computed reactions, easiest found (gas phase, no zero-point energy; products apart; machine-learned potential)

# C1=CNCCC=N1

| product | barrier (kJ/mol) | reaction energy (kJ/mol) | kind |
|---|---|---|---|
| C1=CN=CCNC1 | 177 ± 2 | 34 ± 2 | [1,5] hydrogen shift |
| C1=NCCCN=C1 | 186 ± 3 | 17 ± 2 | [1,5] hydrogen shift |
| C=CN/C=C\N=C | 254 ± 2 | 53 ± 2 |  |
| N=C/C=N\C1CC1 | 257 ± 9 | 86 ± 2 | [1,5] shift of a group |
| C=C/C=N\CC=N | 274 ± 2 | 59 ± 2 |  |
| C1=N[C@@H]2C[C@@H]2NC1 | 368 ± 2 | 61 ± 2 |  |
| C=C/N=C\C=N/C | 370 ± 2 | 91 ± 2 |  |

---

# CC(O)OC(=O)C(=S)S

| product | barrier (kJ/mol) | reaction energy (kJ/mol) | kind |
|---|---|---|---|
| CC=O.O=C(O)C(=S)S | 89 ± 3 | 59 ± 3 | loss of acetaldehyde |
| CC(O)O.[O+]#CC(=S)[S-] | 166 ± 3 | 168 ± 3 |  |
| C=CO.O=C(O)C(=S)S | 194 ± 3 | 98 ± 3 |  |

---

# CC(S)(CN)C1C=C1

| product | barrier (kJ/mol) | reaction energy (kJ/mol) | kind |
|---|---|---|---|
| C[C@@]1(CN)S[C@@H]2C[C@@H]21 | 155 ± 9 | -110 ± 2 |  |
| C1=CC1.CC(=S)CN | 169 ± 2 | 98 ± 2 |  |
| C.NCC(=S)C1C=C1 | 363 ± 9 | 68 ± 2 | loss of methane |